Computed reactant, transition state and product (gas phase, electronic energies; ±0.7 kcal/mol)

C=C(Br)C(C)C(C)(C)F → C=C(Br)C(C)=C(C)C.F (loss of hydrogen fluoride)

Reactant (Å):
C -1.11 -2.02 -1.59
C -1.03 -1.36 -0.43
Br -1.37 -2.35 1.17
C -0.70 0.10 -0.29
C -1.50 0.79 0.81
C 0.81 0.35 -0.18
C 1.13 1.83 -0.06
C 1.52 -0.46 0.88
F 1.35 -0.06 -1.42
H -0.92 -1.48 -2.51
H -1.34 -3.07 -1.64
H -0.98 0.54 -1.25
H -1.42 1.87 0.72
H -2.56 0.52 0.73
H -1.17 0.50 1.80
H 0.58 2.41 -0.80
H 2.20 1.97 -0.21
H 0.87 2.19 0.93
H 1.42 -1.53 0.67
H 2.58 -0.20 0.88
H 1.11 -0.26 1.87

Transition state (Å), 56 kcal/mol above it:
C -1.22 -2.15 -1.10
C -1.05 -1.35 -0.05
Br -1.38 -2.04 1.70
C -0.64 0.07 -0.09
C -1.73 1.05 0.32
C 0.73 0.38 0.16
C 1.14 1.74 0.59
C 1.75 -0.70 0.28
F 0.97 0.70 -1.84
H -1.03 -1.76 -2.09
H -1.53 -3.18 -0.99
H -0.18 0.34 -1.24
H -1.50 2.07 -0.00
H -2.66 0.77 -0.15
H -1.88 1.05 1.40
H 0.56 2.51 0.10
H 2.19 1.91 0.40
H 0.95 1.81 1.67
H 1.48 -1.57 -0.30
H 2.73 -0.34 -0.01
H 1.77 -0.99 1.34

Product (Å), at 9 kcal/mol:
C -1.03 -2.10 -1.01
C -1.06 -1.39 0.11
Br -1.75 -2.19 1.71
C -0.65 0.02 0.28
C -1.80 0.99 0.31
C 0.65 0.35 0.43
C 1.15 1.76 0.59
C 1.75 -0.68 0.48
F 0.33 0.62 -2.58
H -0.65 -1.65 -1.91
H -1.38 -3.12 -1.04
H 0.21 0.50 -1.66
H -1.50 2.01 0.54
H -2.32 0.99 -0.65
H -2.52 0.67 1.07
H 0.41 2.51 0.38
H 2.01 1.92 -0.06
H 1.50 1.90 1.62
H 1.37 -1.70 0.55
H 2.38 -0.61 -0.41
H 2.39 -0.49 1.34

Changing bonds at start, saddle and product (Å; atoms numbered as listed): C4–H12 1.09, 1.27, 2.18; C6–F9 1.41, 2.04, 3.04; F9–H12 2.42, 1.34, 0.93


NC(=O)CC1CCOC1=O → N=C(O)CC1CCOC1=O ([1,3] hydrogen shift)

Reactant (Å):
N -2.66 -0.37 -0.12
C -1.79 -1.34 -0.49
O -2.15 -2.42 -0.92
C -0.30 -1.04 -0.37
C 0.13 0.43 -0.43
C 1.63 0.59 -0.64
C 2.16 0.60 0.79
O 1.11 1.20 1.57
C -0.06 1.12 0.92
O -1.09 1.53 1.40
H -3.63 -0.62 -0.13
H -2.36 0.43 0.42
H 0.05 -1.51 0.56
H 0.16 -1.58 -1.19
H -0.46 0.96 -1.18
H 2.07 -0.20 -1.24
H 1.85 1.55 -1.11
H 2.34 -0.40 1.18
H 3.05 1.21 0.93

Transition state (Å), 47 kcal/mol above it:
N -2.75 -0.33 0.02
C -1.81 -1.14 -0.36
O -2.36 -2.24 -0.75
C -0.33 -0.96 -0.40
C 0.16 0.49 -0.45
C 1.67 0.58 -0.63
C 2.18 0.57 0.81
O 1.14 1.21 1.57
C -0.03 1.18 0.90
O -1.03 1.66 1.35
H -3.34 -1.46 -0.36
H -2.59 0.56 0.45
H 0.09 -1.49 0.47
H 0.03 -1.49 -1.28
H -0.39 1.03 -1.21
H 2.09 -0.24 -1.22
H 1.94 1.52 -1.11
H 2.31 -0.44 1.20
H 3.09 1.14 0.96

Product (Å), at 13 kcal/mol:
N -2.80 -0.18 -0.03
C -1.90 -1.01 -0.35
O -2.25 -2.26 -0.75
C -0.40 -0.88 -0.35
C 0.14 0.56 -0.39
C 1.65 0.59 -0.61
C 2.18 0.54 0.82
O 1.19 1.21 1.61
C 0.00 1.24 0.96
O -0.98 1.74 1.44
H -3.21 -2.29 -0.69
H -2.41 0.70 0.30
H -0.01 -1.42 0.51
H -0.04 -1.41 -1.23
H -0.41 1.13 -1.13
H 2.01 -0.23 -1.22
H 1.94 1.53 -1.08
H 2.27 -0.49 1.19
H 3.12 1.06 0.96

Bond lengths, start to saddle to product (Å; atoms in order): N1–H11 1.00, 1.33, 2.25; O3–H11 2.46, 1.32, 0.96